Calculated barriers (gas phase, no zero-point energy; relative to separate molecules; machine-learned potential, ±0.6 kcal/mol)

Reactant: CN(C)CC(=O)Cl.F
Product: CN(C)CC(=O)F.Cl
Barrier: 23.3 kcal/mol

Reactant: CN(C)CC(=O)Cl.F
Product: CN(C)CC(O)(F)Cl
Barrier: 42.1 kcal/mol

---

Reactant: F.N#CCC(=O)Cl
Product: Cl.N#CCC(=O)F
Barrier: 31.1 kcal/mol

Reactant: F.N#CCC(=O)Cl
Product: N#CCC(O)(F)Cl
Barrier: 41.7 kcal/mol

Reactant: F.N#CCC(=O)Cl
Product: N=C(F)CC(=O)Cl
Barrier: 48.0 kcal/mol

Reactant: F.N#CCC(=O)Cl
Product: C=C=N.O=C(F)Cl
Barrier: 62.0 kcal/mol

Reactant: F.N#CCC(=O)Cl
Product: OC1(Cl)CC(F)=N1
Barrier: 82.6 kcal/mol

---

Reactant: CC(C)(C)CC(=O)Cl.S
Product: CC(C)(C)CC(=O)S.Cl
Barrier: 27.3 kcal/mol

Reactant: CC(C)(C)CC(=O)Cl.S
Product: CC(C)(C)CC(O)(S)Cl
Barrier: 46.0 kcal/mol

---

Reactant: O=C(Cl)C[N+](=O)[O-].S
Product: O=C(Cl)/C=[N+](/[O-])O.S
Barrier: 35.6 kcal/mol

Reactant: O=C(Cl)C[N+](=O)[O-].S
Product: O=[N+]([O-])CC(O)(S)Cl
Barrier: 41.1 kcal/mol

Reactant: O=C(Cl)C[N+](=O)[O-].S
Product: O=C(Cl)C[N+]([O-])(O)S
Barrier: 41.5 kcal/mol

Reactant: O=C(Cl)C[N+](=O)[O-].S
Product: O=NCC(=O)Cl.O=[SH2]
Barrier: 81.5 kcal/mol